Computed reactant, transition state and product (electronic energies, gas phase; machine-learned potential, ±0.6 kcal/mol)

CN1[C@H]2C[C@]21C(=O)Cl → C/N=C/CC(Cl)=C=O

14
reactant, positions in Å
C -0.579 -1.263 1.387
N -0.966 -0.626 0.124
C 0.070 -0.708 -0.896
C -0.365 0.440 -1.718
C -0.207 0.596 -0.232
C 0.702 1.362 0.588
O 0.792 1.357 1.775
Cl 1.746 2.447 -0.392
H 0.500 -1.249 1.564
H -0.929 -2.291 1.351
H -1.071 -0.747 2.206
H 0.989 -1.264 -0.836
H -1.383 0.437 -2.088
H 0.386 0.916 -2.329

14
transition state, 29.0 kcal/mol above the reactant
C -0.710 -1.615 1.387
N -0.988 -0.828 0.200
C -0.006 -0.631 -0.609
C -0.203 0.453 -1.626
C -0.329 1.284 -0.413
C 0.782 1.648 0.391
O 1.263 1.333 1.430
Cl 1.291 3.187 -0.503
H 0.322 -1.968 1.440
H -1.398 -2.458 1.409
H -0.919 -0.993 2.255
H 1.004 -1.002 -0.423
H -1.113 0.385 -2.209
H 0.690 0.613 -2.224

14
product, -21.8 kcal/mol relative to the reactant
C -0.658 -2.295 0.879
N -0.931 -1.081 0.135
C 0.064 -0.462 -0.347
C -0.115 0.805 -1.126
C 0.442 1.985 -0.380
C 0.712 1.984 0.910
O 0.964 1.982 2.045
Cl 0.701 3.475 -1.225
H 0.408 -2.533 0.942
H -1.183 -3.121 0.402
H -1.064 -2.190 1.883
H 1.093 -0.815 -0.203
H -1.174 0.946 -1.341
H 0.426 0.728 -2.072

Bond lengths, start to saddle to product (Å; atoms in order): N2–C5 1.48, 2.30, 3.40; C3–C5 1.49, 1.95, 2.48; C6–Cl8 1.80, 1.85, 2.60; C5–Cl8 2.69, 2.50, 1.73


C=NN1COC1O → C/N=N/COC=O

13
reactant, positions in Å
C -0.949 -0.496 1.813
N -1.047 -0.777 0.570
N 0.105 -0.709 -0.175
C -0.073 -0.544 -1.612
O 0.877 0.536 -1.625
C 0.960 0.512 -0.208
O 0.485 1.637 0.411
H -1.850 -0.574 2.403
H -0.019 -0.205 2.291
H 0.268 -1.388 -2.208
H -1.078 -0.233 -1.902
H 1.973 0.366 0.154
H -0.395 1.830 0.069

13
transition state, 33.5 kcal/mol above the reactant
C -0.985 -0.022 1.638
N -1.102 -0.572 0.399
N 0.026 -0.781 -0.173
C -0.006 -0.668 -1.639
O 0.628 0.600 -1.659
C 1.010 0.659 -0.282
O 0.546 1.584 0.449
H -1.924 0.105 2.154
H -0.123 -0.291 2.244
H 0.598 -1.441 -2.109
H -1.016 -0.631 -2.041
H 2.043 0.348 -0.132
H -0.439 1.067 1.131

13
product, -19.4 kcal/mol relative to the reactant
C -1.625 -0.915 1.815
N -1.357 -0.625 0.412
N -0.205 -0.210 0.221
C 0.048 0.046 -1.198
O 0.671 1.305 -1.330
C 1.999 1.333 -1.080
O 2.625 2.346 -1.086
H -1.886 -1.968 1.890
H -0.768 -0.682 2.445
H 0.699 -0.754 -1.559
H -0.875 0.078 -1.769
H 2.427 0.338 -0.891
H -2.497 -0.335 2.112

Changing bonds at start, saddle and product (Å; atoms numbered as listed): N3–C6 1.49, 1.75, 2.99; O7–H13 0.96, 1.31, 6.61; C1–H13 2.96, 1.32, 1.09


C#C/C(O)=C(\O)CN → C#CC(=O)C(=C)O.N (loss of ammonia)

15
reactant, positions in Å
C 2.400 0.717 -2.280
C 1.766 0.491 -1.275
C 0.919 0.247 -0.157
O 1.546 0.077 1.046
C -0.418 0.222 -0.333
O -1.009 0.431 -1.547
C -1.423 -0.001 0.755
N -0.894 -0.904 1.784
H 2.988 0.916 -3.140
H 0.867 -0.282 1.650
H -0.316 0.628 -2.188
H -2.342 -0.361 0.288
H -1.655 0.951 1.235
H -0.871 -1.853 1.434
H -1.492 -0.897 2.599

15
transition state, 33.9 kcal/mol above the reactant
C 2.427 0.849 -2.234
C 1.741 0.761 -1.243
C 0.852 0.620 -0.099
O 1.309 0.582 1.077
C -0.510 0.446 -0.383
O -1.010 0.144 -1.643
C -1.363 0.306 0.720
N -0.783 -1.201 1.635
H 3.062 0.941 -3.081
H 0.182 -0.853 1.720
H -0.268 0.147 -2.255
H -2.406 0.098 0.524
H -1.163 0.959 1.558
H -0.826 -2.008 1.029
H -1.179 -1.409 2.544

15
product, 6.3 kcal/mol relative to the reactant
C 2.418 0.964 -2.500
C 1.670 0.638 -1.612
C 0.719 0.254 -0.571
O 1.111 -0.166 0.498
C -0.717 0.422 -0.928
O -1.008 0.863 -2.183
C -1.678 0.151 -0.041
N -0.552 -1.169 3.029
H 3.106 1.244 -3.262
H 0.209 -0.986 2.386
H -0.189 1.019 -2.665
H -2.714 0.281 -0.316
H -1.425 -0.196 0.948
H -0.592 -2.169 3.167
H -0.292 -0.764 3.919

Bond lengths, start to saddle to product (Å; atoms in order): O4–H10 0.98, 1.93, 2.25; C7–N8 1.47, 1.86, 3.53; N8–H10 1.87, 1.03, 1.01